Computed barriers and reaction energies (electronic energies, gas phase; reactants and products apart; machine-learned potential, ±3 kJ/mol)

CC(F)C(=[O:1])[OH:2].CSN=[C:4]=[CH2:3] → CS/N=[C:4](\[O:1]C(C(C)F)=[O:2])[CH3:3] (addition): broken O2–H5; formed O1–C4, H5–C3; barrier 52 kJ/mol, ΔE = -125 kJ/mol

CSN=[C:4]=[CH2:3].C[CH:1](F)C(O)=[O:2] → CS/N=[C:4](\[O:2]/C(O)=[C:1](/C)F)[CH3:3] (addition): broken C1–H5; formed O2–C4, H5–C3; barrier 176 kJ/mol, ΔE = -25 kJ/mol

C=C(N)[NH:2][OH:3].O=[C:1]=CNS → C=C(N)/[N:2]=[C:1]([O-])/C=[NH+]/S.[OH2:3] (exchange): broken N2–O3, N2–H4; formed C1–N2, O3–H4; barrier 59 kJ/mol, ΔE = -186 kJ/mol

N[C:4](NO)=[CH2:3].SN[CH:2]=C=[O:1] → N[C:4](NO)([O:1]C#[C:2]NS)[CH3:3] (addition): broken C2–H5; formed O1–C4, H5–C3; barrier 135 kJ/mol, ΔE = 31 kJ/mol

C=C(NO)[NH2:3].O=[C:1]=[CH:2]NS → C=C(NO)[NH:3][C:1](=O)[CH2:2]NS (addition): broken N3–H4; formed C1–N3, C2–H4; barrier 150 kJ/mol, ΔE = -180 kJ/mol

C=C(N)N[OH:3].O=[C:1]=[CH:2]NS → C=C(N)N[O:3][C:1](=O)[CH2:2]NS (addition): broken O3–H4; formed C1–O3, C2–H4; barrier 152 kJ/mol, ΔE = -181 kJ/mol